Lowest calculated barriers found (electronic energies, gas phase; reactants and products apart; closed-shell steps only)

Start: C#CSCC

| product | barrier (kcal/mol) | reaction energy (kcal/mol) |
|---|---|---|
| C=C.C=C=S | 41.9 ± 0.3 | +11.8 ± 0.3 |
| CCC=C=S | 60.9 ± 0.3 | -14.9 ± 0.3 |


Start: O=C1NCCC1(F)S

| product | barrier (kcal/mol) | reaction energy (kcal/mol) |
|---|---|---|
| O=C1[NH2+]CCC1(F)[S-] | 41.4 ± 0.6 | +37.7 ± 0.6 |
| F.O=C1NCCC1=S | 49.3 ± 0.6 | +12.6 ± 0.6 |
| OC1=NCCC1(F)S | 54.0 ± 0.6 | +12.1 ± 0.6 |
| F.O=C1NCC=C1S | 55.2 ± 0.6 | +5.5 ± 0.6 |
| O=C1NCC=C1F.S | 74.0 ± 2.1 | +21.4 ± 0.6 |
| CCNC(=O)C(F)=S | 86.0 ± 0.6 | +12.6 ± 0.6 |


Start: CC[C@@](C)(Br)O[C@H](C=N)N=O

| product | barrier (kcal/mol) | reaction energy (kcal/mol) |
|---|---|---|
| C#N.CCC(C)(Br)O/C=N/O | 27.8 ± 0.8 | -7.1 ± 0.8 |


Start: COC/C=C\C(C)C

| product | barrier (kcal/mol) | reaction energy (kcal/mol) |
|---|---|---|
| C=CCC(C)C.C=O | 48.4 ± 0.4 | +8.3 ± 0.3 |
| C=C=CC(C)C.CO | 79.3 ± 0.3 | +25.2 ± 0.3 |
| COCC[C@@H]1C[C@@H]1C | 88.4 ± 2.0 | +6.0 ± 0.3 |


Start: C#CC(O)(Cl)Cl.NOC(=S)Cl

| product | barrier (kcal/mol) | reaction energy (kcal/mol) |
|---|---|---|
| NO/C=C(\C(=S)Cl)C(O)(Cl)Cl | 47.6 ± 0.8 | -37.0 ± 0.8 |
| NOC(Cl)(C=C=C(O)Cl)SCl | 55.6 ± 2.1 | -16.5 ± 0.8 |


Start: N/N=C\CO.[OH+]=C1CN2C[BH-]12

| product | barrier (kcal/mol) | reaction energy (kcal/mol) |
|---|---|---|
| CN1C[BH-]1C#[O+].N/N=C\CO | 30.9 ± 0.8 | -21.6 ± 0.8 |
| N/[N+](=C\CO)[BH-]1CNCC1=O | 55.6 ± 0.8 | -60.6 ± 0.8 |